Calculated reactions, lowest barriers found (gas phase, no zero-point energy; relative to separate molecules; products apart, ions in contact; closed-shell steps only)

From C=P.COS(=O)(=O)OC
* COPCS(=O)(=O)OC, Ea = 52.6 ± 0.7 kcal/mol   ΔE = -30.7 ± 0.6 kcal/mol
* C=PC.COS(=O)(=O)O, Ea = 53.8 ± 0.6 kcal/mol   ΔE = -13.8 ± 0.6 kcal/mol
* COS1(=O)(OC)OCP1, Ea = 55.1 ± 0.7 kcal/mol   ΔE = 35.2 ± 0.6 kcal/mol  ([2+2] cycloaddition)
* C=PO[SH](=O)(OC)OC, Ea = 61.0 ± 0.7 kcal/mol   ΔE = 29.9 ± 0.6 kcal/mol  (addition)
* COS(=O)(=O)OCCP, Ea = 62.9 ± 0.6 kcal/mol   ΔE = -25.9 ± 0.6 kcal/mol  (addition)
* COCPS(=O)(=O)OC, Ea = 66.0 ± 0.8 kcal/mol   ΔE = -11.1 ± 0.6 kcal/mol
* COS(=O)(=O)OCPC, Ea = 68.7 ± 0.6 kcal/mol   ΔE = -26.3 ± 0.6 kcal/mol
* C=PS(=O)(O)(OC)OC, Ea = 71.0 ± 0.7 kcal/mol   ΔE = 35.7 ± 0.6 kcal/mol  (addition)

From CC(C)OC/C(Cl)=C\Cl
* C=C(Cl)CCl.CC(C)=O, Ea = 48.5 ± 0.6 kcal/mol   ΔE = -1.8 ± 0.6 kcal/mol  (loss of acetone)
* CCC.O=C/C(Cl)=C\Cl, Ea = 88.5 ± 2.1 kcal/mol   ΔE = 8.3 ± 0.6 kcal/mol

From COC(=O)OCC(=[NH2+])OC(C)=O
* COC(=O)O/C=C(/N)OC(C)=[OH+], Ea = 43.7 ± 0.8 kcal/mol   ΔE = 27.6 ± 0.8 kcal/mol  ([1,5] hydrogen shift)
* COC(=O)O.[NH2+]=C1CCC(=O)O1, Ea = 94.5 ± 2.2 kcal/mol   ΔE = -20.4 ± 0.8 kcal/mol

From CC(C)(C)C1=NCCC1F
* CC(C)(C)C1=NCC=C1.F, Ea = 57.2 ± 0.7 kcal/mol   ΔE = 6.8 ± 0.7 kcal/mol  (loss of hydrogen fluoride)
* CC(C)(C)C1=CCC=N1.F, Ea = 66.1 ± 0.8 kcal/mol   ΔE = 8.8 ± 0.7 kcal/mol  (loss of hydrogen fluoride)
* CC(C)(C)[C@]1(F)[C@H]2CCN21, Ea = 68.9 ± 0.7 kcal/mol   ΔE = 37.3 ± 0.7 kcal/mol
* C=N[C@]1(C(C)(C)C)C[C@@H]1F, Ea = 73.7 ± 0.7 kcal/mol   ΔE = 36.8 ± 0.7 kcal/mol  ([1,3] shift of a group)
* CC(C)(C)C1=[NH+][CH-]CC1F, Ea = 75.1 ± 0.7 kcal/mol   ΔE = 35.4 ± 0.7 kcal/mol  ([1,2] hydrogen shift)
* C=NC(C(=C)F)C(C)(C)C, Ea = 95.2 ± 0.7 kcal/mol   ΔE = 25.4 ± 0.7 kcal/mol
* C/C=N\C(=C\F)C(C)(C)C, Ea = 97.4 ± 0.7 kcal/mol   ΔE = 24.6 ± 0.7 kcal/mol
* C=N/C(=C(\C)F)C(C)(C)C, Ea = 99.5 ± 0.7 kcal/mol   ΔE = 24.4 ± 0.7 kcal/mol